Calculated reaction energies (electronic energies, gas phase; relative to separate molecules; products apart, ions in contact; closed-shell steps only)

{
  "reactant": "CCCC(=O)OCO",
  "reactions_kj_mol": [
    {
      "product": "C=O.CCCC(=O)O",
      "reaction_energy": 70,
      "error": 1,
      "type": "loss of formaldehyde"
    },
    {
      "product": "CC/C=C(/O)OCO",
      "reaction_energy": 126,
      "error": 1,
      "type": "[1,3] hydrogen shift"
    },
    {
      "product": "C=C.C=C(O)OCO",
      "reaction_energy": 225,
      "error": 1,
      "type": "loss of ethylene"
    },
    {
      "product": "C=O.CCC.O=C=O",
      "reaction_energy": 51,
      "error": 1
    }
  ]
}
{
  "reactant": "C#CCCC(O)(O)[Si](C)(C)C",
  "reactions_kj_mol": [
    {
      "product": "C#CCCC(=O)[Si](C)(C)C.O",
      "reaction_energy": 32,
      "error": 3,
      "type": "loss of water"
    },
    {
      "product": "C=C1CCC(O)([Si](C)(C)C)O1",
      "reaction_energy": -121,
      "error": 3
    },
    {
      "product": "C#CC/C=C(\\O)[Si](C)(C)C.O",
      "reaction_energy": 51,
      "error": 3,
      "type": "loss of water"
    },
    {
      "product": "C#CC/C=C(/O)[Si](C)(C)C.O",
      "reaction_energy": 65,
      "error": 3,
      "type": "loss of water"
    }
  ]
}
{
  "reactant": "CCN1C=N1.N=NC(S)CO",
  "reactions_kj_mol": [
    {
      "product": "CC/N=C\\N=[SH]\\C(CO)N=N",
      "reaction_energy": -117,
      "error": 3
    }
  ]
}
{
  "reactant": "C[C@@H]1C=C(O[C@H](C)O)N1",
  "reactions_kj_mol": [
    {
      "product": "CC1CC(=O)N1.CC=O",
      "reaction_energy": -75,
      "error": 3,
      "type": "loss of acetaldehyde"
    },
    {
      "product": "C/C=C/C(=N)OC(C)O",
      "reaction_energy": -117,
      "error": 3,
      "type": "ring opening"
    },
    {
      "product": "C=CO.CC1CC(=O)N1",
      "reaction_energy": -36,
      "error": 3
    },
    {
      "product": "CC1C=C(O)N1.CC=O",
      "reaction_energy": 58,
      "error": 3,
      "type": "loss of acetaldehyde"
    }
  ]
}
{
  "reactant": "CCONC#CSC",
  "reactions_kj_mol": [
    {
      "product": "CC=O.CSC=C=N",
      "reaction_energy": -174,
      "error": 2,
      "type": "loss of acetaldehyde"
    },
    {
      "product": "CC[O-].C[S+]=C=C=N",
      "reaction_energy": 129,
      "error": 9,
      "type": "dissociation"
    },
    {
      "product": "CSC1[C]NOCC1",
      "reaction_energy": -40,
      "error": 2
    },
    {
      "product": "CCO/N=C\\[C]SC",
      "reaction_energy": 39,
      "error": 2,
      "type": "[1,2] hydrogen shift"
    }
  ]
}
{
  "reactant": "COC(=O)CC(O)O",
  "reactions_kj_mol": [
    {
      "product": "COC(=O)CC=O.O",
      "reaction_energy": 62,
      "error": 1,
      "type": "loss of water"
    },
    {
      "product": "CO[C@@]1(O)C[C@@H](O)O1",
      "reaction_energy": 117,
      "error": 1
    },
    {
      "product": "CO.O=C1CC(O)O1",
      "reaction_energy": 125,
      "error": 1,
      "type": "loss of methanol"
    },
    {
      "product": "COC(C)=O.O=CO",
      "reaction_energy": 11,
      "error": 1,
      "type": "loss of formic acid"
    },
    {
      "product": "CO/C(O)=C/C(O)O",
      "reaction_energy": 105,
      "error": 1,
      "type": "[1,3] hydrogen shift"
    },
    {
      "product": "COC(=O)CC(=O)O.[H][H]",
      "reaction_energy": 53,
      "error": 1,
      "type": "loss of hydrogen"
    },
    {
      "product": "C=O.O[C]CC(O)O",
      "reaction_energy": 380,
      "error": 1,
      "type": "loss of formaldehyde"
    }
  ]
}
{
  "reactant": "CN1[SiH2]ONC1(C)CO",
  "reactions_kj_mol": [
    {
      "product": "C=O.CC(=N)[NH+](C)[SiH2][O-]",
      "reaction_energy": 23,
      "error": 3,
      "type": "loss of formaldehyde"
    },
    {
      "product": "C/[NH+]=C(/CO)N(C)[SiH2][O-]",
      "reaction_energy": -79,
      "error": 3
    },
    {
      "product": "CN1[SiH-]O[NH2+]C1(C)CO",
      "reaction_energy": 177,
      "error": 3,
      "type": "hydrogen shift"
    },
    {
      "product": "CN[SiH2]ON/C(C)=C/O",
      "reaction_energy": 34,
      "error": 3
    }
  ]
}
{
  "reactant": "C=C(C)C(OOCl)SC",
  "reactions_kj_mol": [
    {
      "product": "C=C(C)C(Cl)(OO)SC",
      "reaction_energy": -161,
      "error": 3
    },
    {
      "product": "C=S.CC(C)=COOCl",
      "reaction_energy": 105,
      "error": 3
    }
  ]
}